Calculated reaction energies (gas phase, no zero-point energy; reactants and products apart; from a machine-learned potential, ±0.6 kcal/mol)

reaction, reaction energy (kcal/mol)
C=CO.CP(C)C=N>>CP(C)C(N)CC=O  -27.5
C=CO.CP(C)C=N>>CC=O.CP(C)C=N  -9.3
C=CO.CP(C)C=N>>CP(C)CNCC=O  -20.6